Calculated reactions, lowest barriers found (electronic energies, gas phase; products apart; closed-shell steps only)

F/C(Cl)=C1\NNS1

| product | barrier (kcal/mol) | reaction energy (kcal/mol) |
|---|---|---|
| N=[NH+]/C([S-])=C(\F)Cl | 20.2 ± 2.1 | -8.2 ± 0.5 |
| N=[S+]/C([NH-])=C(/F)Cl | 37.4 ± 2.1 | 1.0 ± 2.1 |
| FC(Cl)=C=[NH+]N[S-] | 46.6 ± 2.1 | 28.6 ± 2.1 |

CC/C(=C/N)C(=O)C(C)=O

| product | barrier (kcal/mol) | reaction energy (kcal/mol) |
|---|---|---|
| CC/C(C=N)=C(/O)C(C)=O | 8.4 ± 0.7 | 4.0 ± 0.7 |
| CC=O.CCC(=C=O)C=N | 68.6 ± 0.7 | 34.0 ± 0.7 |
| C/C=C(/C=N)C(=O)C(C)O | 77.3 ± 0.7 | 15.0 ± 0.7 |

C[C@]1(O)C[Si@H]1N

| product | barrier (kcal/mol) | reaction energy (kcal/mol) |
|---|---|---|
| CC(=O)[SiH](C)N | 34.2 ± 0.4 | -31.0 ± 0.4 |

CC(=S)C1(Cl)NO1

| product | barrier (kcal/mol) | reaction energy (kcal/mol) |
|---|---|---|
| CC1(Cl)SNC1=O | 20.9 ± 0.6 | -50.9 ± 0.5 |
| CC(=S=O)C(=N)Cl | 29.6 ± 2.1 | -41.7 ± 0.5 |
| CC(=S)C(=O)NCl | 34.8 ± 2.1 | -38.4 ± 0.5 |
| CC(=S)/C(Cl)=[NH+]/[O-] | 39.3 ± 2.1 | -12.7 ± 0.5 |

N/C(=C\Cl)C1=CN1

| product | barrier (kcal/mol) | reaction energy (kcal/mol) |
|---|---|---|
| N=CC1=C(N)C1Cl | 18.5 ± 0.5 | -28.3 ± 0.5 |
| N=C1[C@H]2[C@H](Cl)[C@@]12N | 24.8 ± 2.1 | -22.4 ± 0.5 |
| N/C(CCl)=C1C=N\1 | 54.6 ± 0.5 | -14.4 ± 0.5 |

CCC(C#N)(CC)C(C)C

| product | barrier (kcal/mol) | reaction energy (kcal/mol) |
|---|---|---|
| C=CC.CCC(=C=N)CC | 70.2 ± 0.7 | 50.4 ± 0.7 |
| CCC1(CC)C(=N)C1(C)C | 115.9 ± 0.7 | 37.5 ± 0.7 |